Calculated start, saddle point and product (gas phase, no zero-point energy; ±3 kJ/mol)

C=C[C@@](C)(F)[C@@](N)(O)CC → C=CC(C)(F)C(=O)CC.N (loss of ammonia)

Reactant (Å):
C -1.09 -0.95 -2.37
C -1.16 -0.61 -1.08
C -0.50 0.58 -0.45
C -0.17 1.69 -1.42
F -1.44 1.11 0.45
C 0.74 0.15 0.40
N 1.75 -0.30 -0.55
O 1.27 1.26 1.08
C 0.43 -0.90 1.47
C -0.51 -0.49 2.60
H -1.59 -1.83 -2.73
H -0.55 -0.35 -3.09
H -1.73 -1.22 -0.39
H 0.18 2.56 -0.87
H -1.07 1.97 -1.97
H 0.60 1.38 -2.12
H 2.52 -0.71 -0.03
H 1.37 -1.03 -1.14
H 1.78 1.76 0.44
H 0.06 -1.80 0.97
H 1.40 -1.15 1.89
H -0.22 0.48 2.99
H -1.54 -0.42 2.27
H -0.45 -1.22 3.40

Transition state (Å), 171 kJ/mol above it:
C -0.98 -1.14 -2.25
C -1.15 -0.70 -1.01
C -0.60 0.57 -0.44
C -0.34 1.66 -1.45
F -1.59 1.07 0.42
C 0.63 0.32 0.48
N 1.83 -0.08 -0.44
O 1.20 1.45 0.96
C 0.46 -0.79 1.51
C -0.50 -0.43 2.65
H -1.40 -2.09 -2.56
H -0.44 -0.57 -3.00
H -1.72 -1.30 -0.30
H 0.08 2.52 -0.93
H -1.28 1.93 -1.93
H 0.35 1.35 -2.23
H 2.30 -0.93 -0.15
H 1.65 -0.10 -1.44
H 2.15 0.93 0.08
H 0.15 -1.72 1.03
H 1.45 -0.96 1.94
H -0.24 0.55 3.03
H -1.53 -0.41 2.31
H -0.41 -1.16 3.45

Product (Å), at 7 kJ/mol:
C -0.33 -1.67 -1.89
C -1.10 -1.24 -0.89
C -1.01 0.13 -0.27
C -0.80 1.24 -1.27
F -2.22 0.36 0.40
C 0.09 0.10 0.80
N 2.61 0.27 -2.22
O 1.19 0.55 0.57
C -0.26 -0.52 2.13
C -0.50 0.57 3.18
H -0.45 -2.68 -2.26
H 0.43 -1.05 -2.34
H -1.84 -1.89 -0.43
H -0.75 2.20 -0.76
H -1.63 1.25 -1.97
H 0.12 1.08 -1.81
H 3.23 -0.52 -2.13
H 3.15 1.01 -2.64
H 2.38 0.57 -1.27
H -1.13 -1.16 2.04
H 0.60 -1.13 2.43
H 0.38 1.19 3.28
H -1.34 1.20 2.89
H -0.72 0.11 4.14

Bond lengths, start to saddle to product (Å; atoms in order): C6–N7 1.46, 1.57, 3.94; O8–H19 0.96, 1.40, 2.20; N7–H19 2.29, 1.18, 1.01